Computed reactions, easiest found (gas phase, electronic energies; reactants and products apart; ±0.7 kcal/mol)

Start: C[C@@H](O)NC(C)(C)[C@@H](C)F
  CC(F)C(C)(C)N.CC=O   reaction energy 11.7 kcal/mol, barrier 45.9 kcal/mol
  C/C=N/C(C)(C)C(C)F.O   reaction energy 10.7 kcal/mol, barrier 52.4 kcal/mol
  C=CF.C[C-](C)[NH2+]C(C)O   reaction energy 93.5 kcal/mol, barrier 93.6 kcal/mol
  C.CC(F)C(C)(C)/N=C/O   reaction energy 8.0 kcal/mol, barrier 98.7 kcal/mol
  C.C/C(=N/[C@@H](C)O)[C@@H](C)F   reaction energy 16.6 kcal/mol, barrier 117.6 kcal/mol


Start: C#[N+][O-].COC(=O)CN
  COC(=O)CN/C=N\O   reaction energy -33.7 kcal/mol, barrier 17.8 kcal/mol